Computed reactions, easiest found (electronic energies, gas phase; relative to separate molecules; products apart, ions in contact; closed-shell steps only)

{"reactant": "CC(=S)/N=C\\Cl.ClC(Cl)=C1NN1", "reactions_kcal_mol": [{"product": "CC1=NC(Cl)NS1.N=C=C(Cl)Cl", "barrier": 21.5, "reaction_energy": -37.3, "error": 0.9}, {"product": "CC1(/N=C\\Cl)SNC(=N)C1(Cl)Cl", "barrier": 21.6, "reaction_energy": -71.4, "error": 0.8}, {"product": "CC1=NC(Cl)C2(NN2)C(Cl)(Cl)S1", "barrier": 23.4, "reaction_energy": -47.3, "error": 0.9, "type": "[4+2] cycloaddition"}, {"product": "CC(/N=C\\Cl)SC(Cl)(Cl)C1=NN1", "barrier": 30.9, "reaction_energy": -10.9, "error": 0.9, "type": "addition"}]}

{"reactant": "CC1[SiH2]CCC(=S)N1C", "reactions_kcal_mol": [{"product": "CC1[SiH2]CC=C(S)N1C", "barrier": 55.2, "reaction_energy": 19.1, "error": 0.6, "type": "[1,3] hydrogen shift"}, {"product": "C=C[SiH2]CC/C(S)=N/C", "barrier": 55.3, "reaction_energy": 22.0, "error": 0.6}, {"product": "CC[SiH]1CCC(=S)N1C", "barrier": 63.1, "reaction_energy": -31.0, "error": 0.6}, {"product": "C/C=[SiH]/CC/C(S)=N/C", "barrier": 71.3, "reaction_energy": 39.9, "error": 2.1}, {"product": "C/N=C(\\C)[SiH2]CCC=S", "barrier": 72.7, "reaction_energy": 28.8, "error": 0.6}, {"product": "CC1[SiH-]CCC(=S)[NH+]1C", "barrier": 72.8, "reaction_energy": 63.4, "error": 0.7, "type": "hydrogen shift"}, {"product": "C=NC(=S)CC[SiH2]CC", "barrier": 83.5, "reaction_energy": 19.6, "error": 2.1}]}

{"reactant": "C=CSC1NO1.N[C]C1=CC1N", "reactions_kcal_mol": [{"product": "C=CS[C@H]1ON1[C@@H](N)C=C=CN", "barrier": 3.5, "reaction_energy": -66.8, "error": 0.9}]}

{"reactant": "CN[C@](C)(O)[C@@H](F)Br", "reactions_kcal_mol": [{"product": "CC(=O)C(F)Br.CN", "barrier": 37.4, "reaction_energy": 14.4, "error": 0.6, "type": "loss of methylamine"}, {"product": "C/[NH+]=C(\\C)C(O)F.[Br-]", "barrier": 45.6, "reaction_energy": -1.7, "error": 0.6, "type": "loss of bromide"}, {"product": "C/N=C(\\C)C(F)Br.O", "barrier": 55.7, "reaction_energy": 11.7, "error": 0.6, "type": "loss of water"}, {"product": "C/N=C(/C)C(F)Br.O", "barrier": 56.7, "reaction_energy": 14.0, "error": 0.6, "type": "loss of water"}, {"product": "C=C(NC)C(F)Br.O", "barrier": 57.5, "reaction_energy": 14.7, "error": 0.6, "type": "loss of water"}, {"product": "CNC(C)=O.FCBr", "barrier": 60.8, "reaction_energy": -0.7, "error": 0.6}]}

{"reactant": "OCO/C=C(\\S)CO", "reactions_kcal_mol": [{"product": "C=O.O=CC(S)CO", "barrier": 36.2, "reaction_energy": 6.9, "error": 0.6, "type": "loss of formaldehyde"}, {"product": "C=O.O/C=C(\\S)CO", "barrier": 48.8, "reaction_energy": 10.1, "error": 0.6, "type": "loss of formaldehyde"}]}

{"reactant": "N/N=C1C=C\\1C=O", "reactions_kcal_mol": [{"product": "N[N+]#CC=C=C[O-]", "barrier": 30.6, "reaction_energy": 23.2, "error": 0.5, "type": "ring opening"}, {"product": "C=C([C]N=N)C=O", "barrier": 33.0, "reaction_energy": -21.9, "error": 0.7}]}

{"reactant": "CCC(=O)SS", "reactions_kcal_mol": [{"product": "CCC(=S)OS", "barrier": 47.3, "reaction_energy": 28.0, "error": 0.4, "type": "[1,3] shift of a group"}, {"product": "C/C=C(/O)SS", "barrier": 71.1, "reaction_energy": 16.7, "error": 0.5, "type": "[1,3] hydrogen shift"}, {"product": "C/C=C(\\O)SS", "barrier": 74.1, "reaction_energy": 15.3, "error": 0.4, "type": "[1,3] hydrogen shift"}, {"product": "O=C1CC1.SS", "barrier": 92.9, "reaction_energy": 55.1, "error": 0.4}]}

{"reactant": "CP1CC1(C)C=O", "reactions_kcal_mol": [{"product": "CC1=COP(C)C1", "barrier": 37.2, "reaction_energy": -17.5, "error": 0.5, "type": "[1,3] shift of a group"}, {"product": "CC1=COCP1C", "barrier": 52.2, "reaction_energy": 0.7, "error": 0.6, "type": "[1,3] shift of a group"}, {"product": "C=PC/C(C)=C/O", "barrier": 60.5, "reaction_energy": 17.4, "error": 0.5}]}